Reactions found by calculation (gas phase, electronic energies; products apart)

reactant: CC([NH:1]/C=C(/F)C1CC1)=[O:2]
product: C/C(=[N:1]\C=C(\F)C1CC1)[OH:2]
bonds: broken N1–H3; formed O2–H3
reaction energy: +0.38 ± 0.03 eV
barrier: 1.96 ± 0.03 eV

reactant: CC(=O)[NH:3]/C=C(/F)[CH:2]1C[CH2:1]1
product: CC(=O)/[N:3]=C/C(F)=[CH:2]/C[CH3:1]
bonds: broken C1–C2, N3–H4; formed C1–H4
reaction energy: -0.15 ± 0.03 eV
barrier: 2.49 ± 0.03 eV

reactant: F/C(=C/NC([CH3:1])=[O:2])C1CC1
product: F/C(=C/NC(=[CH2:1])[OH:2])C1CC1
bonds: broken C1–H3; formed O2–H3
reaction energy: +1.09 ± 0.03 eV
barrier: 2.93 ± 0.03 eV

reactant: CC(=O)N/[CH:2]=[C:1](\C1CC1)[F:3]
product: CC(=O)N[C:2]#[C:1]C1CC1.[FH:3]
bonds: broken C1–F3, C2–H4; formed F3–H4
reaction energy: +1.34 ± 0.03 eV
barrier: 3.34 ± 0.03 eV

reactant: CC([NH:3]/[CH:2]=[C:1](/F)C1CC1)=[O:4]
product: CC1=[N:3][CH2:2][C:1](F)(C2CC2)[O:4]1
bonds: broken N3–H5; formed C1–O4, C2–H5
reaction energy: -0.35 ± 0.03 eV
barrier: 3.52 ± 0.03 eV

reactant: C[C:3](=O)[NH:2]/C=C(/F)[CH:1]1CC1
product: C[CH:3]=O.FC(C=[NH:2])=[C:1]1CC1
bonds: broken C1–H4, N2–C3; formed C3–H4
reaction energy: +2.01 ± 0.03 eV
barrier: 3.69 ± 0.09 eV